Calculated reaction energies (gas phase, no zero-point energy; relative to separate molecules; machine-learned potential, ±0.8 kcal/mol)

reactant: Nc1ccc(CC(=O)O[O-])cc1
product: Nc1ccc(/C=C(/[O-])OO)cc1
reaction energy: -1.9 kcal/mol

reactant: Nc1ccc(CC(=O)O[O-])cc1
product: Nc1ccc(CC2([O-])OO2)cc1
reaction energy: 8.9 kcal/mol

reactant: Nc1ccc(CC(=O)O[O-])cc1
product: NC1=CC=C(CC(=O)[O-])[C@@H]2O[C@H]12
reaction energy: -31.4 kcal/mol

reactant: Nc1ccc(CC(=O)O[O-])cc1
product: C=C([O-])OOc1ccc(N)cc1
reaction energy: 19.7 kcal/mol

reactant: Nc1ccc(CC(=O)O[O-])cc1
product: Nc1ccc(COC(=O)[O-])cc1
reaction energy: -75.9 kcal/mol

reactant: Nc1ccc(CC(=O)O[O-])cc1
product: Nc1ccc(/C=C(\[O-])[OH+][O-])cc1
reaction energy: 40.7 kcal/mol

---

reactant: C=CCCC#N.c1c[nH]cn1
product: C=CCCC1=N[C@@H]2C=N[C@H]1N2
reaction energy: 23.5 kcal/mol

reactant: C=CCCC#N.c1c[nH]cn1
product: C=CCCC(=N)n1ccnc1
reaction energy: -7.4 kcal/mol

reactant: C=CCCC#N.c1c[nH]cn1
product: C[C@@H](CCC#N)[C@H]1C=NC=N1
reaction energy: -9.7 kcal/mol

reactant: C=CCCC#N.c1c[nH]cn1
product: N#CCCCCC1C=NC=N1
reaction energy: -9.2 kcal/mol

reactant: C=CCCC#N.c1c[nH]cn1
product: C=C(CCC#N)C1N=CCN1
reaction energy: 3.1 kcal/mol

reactant: C=CCCC#N.c1c[nH]cn1
product: C=CC[C@@H](C#N)[C@H]1C=NCN1
reaction energy: 5.5 kcal/mol

reactant: C=CCCC#N.c1c[nH]cn1
product: C=C(CCC#N)C1C=NCN1
reaction energy: 3.3 kcal/mol

reactant: C=CCCC#N.c1c[nH]cn1
product: C=CCCC(=N)C1[C]NC=N1
reaction energy: 42.8 kcal/mol

---

reactant: CC#Cc1cn(O)ooo1.C[C@@H]1C=N[C@H]1F
product: C=C=C(c1cn(O)ooo1)[C@@H]1N[C@@H](F)[C@@H]1C
reaction energy: -26.4 kcal/mol

---

reactant: BC1=C(C)NN1.OC1CSS1
product: CC(=N)C(=N)[BH2-][S+]1CC(O)S1
reaction energy: -54.1 kcal/mol

---

reactant: CCO.N#CCC1CC1
product: CCOC(=N)CC1CC1
reaction energy: -12.9 kcal/mol

---

reactant: N#CCc1ccc(C(F)(F)F)cc1.S
product: N=C(S)Cc1ccc(C(F)(F)F)cc1
reaction energy: -7.3 kcal/mol

reactant: N#CCc1ccc(C(F)(F)F)cc1.S
product: FC(F)(F)c1ccc(C[C]NS)cc1
reaction energy: 45.8 kcal/mol

reactant: N#CCc1ccc(C(F)(F)F)cc1.S
product: N#CCC1=CC=C(C(F)(F)F)C(S)C1
reaction energy: 10.7 kcal/mol